Calculated relative energies of isomers, eV (gas phase, electronic energies; best shapes found; ±0.02 eV)

isomer,energy
CC/C(=C(/F)Br)C(C)C,0.00
CCC/C(CC)=C(\F)Br,0.00
CC(C)[C@H]1[C@@H](C)[C@@]1(F)Br,0.27

isomer,energy
CC1(Cl)CCNN1,0.00
C[C@H]1NNC[C@H]1Cl,0.18
CC(=N)CCNCl,0.46
CC1(Cl)C[CH-]N[NH2+]1,3.35